Computed reactant, transition state and product (electronic energies, gas phase; ±3 kJ/mol)

C[C@@H]1C[C@H]1CCBr → C=C(C)CCCBr

Reactant (Å):
C 1.064 -1.397 1.882
C 0.400 -1.143 0.556
C 1.155 -0.438 -0.534
C 0.019 0.256 0.168
C -1.280 0.500 -0.552
C -1.378 1.851 -1.227
Br -0.140 2.035 -2.723
H 1.755 -0.587 2.120
H 0.332 -1.461 2.688
H 1.633 -2.326 1.868
H -0.288 -1.912 0.227
H 0.991 -0.741 -1.557
H 2.161 -0.110 -0.313
H 0.299 1.028 0.877
H -1.447 -0.289 -1.287
H -2.108 0.448 0.164
H -2.362 2.018 -1.654
H -1.134 2.665 -0.550

Transition state (Å), 289 kJ/mol above it:
C -0.052 -2.314 0.469
C 0.216 -0.830 0.607
C -0.167 -0.236 1.847
C 0.424 -0.129 -0.667
C 0.600 1.349 -0.759
C -0.600 2.064 -1.362
Br -2.210 1.773 -0.307
H 0.573 -2.759 -0.305
H 0.133 -2.832 1.407
H -1.094 -2.464 0.193
H 1.362 -0.655 0.624
H -0.211 0.832 1.987
H -0.239 -0.871 2.715
H 0.718 -0.751 -1.502
H 1.454 1.599 -1.397
H 0.802 1.768 0.230
H -0.455 3.141 -1.399
H -0.833 1.689 -2.353

Product (Å), at -17 kJ/mol:
C -0.036 -2.329 0.549
C 0.147 -0.846 0.700
C -0.051 -0.240 1.870
C 0.594 -0.164 -0.569
C 0.618 1.363 -0.606
C -0.590 1.996 -1.263
Br -2.264 1.618 -0.338
H 0.879 -2.798 0.181
H -0.306 -2.795 1.495
H -0.820 -2.544 -0.178
H 1.596 -0.544 -0.792
H 0.052 0.826 2.000
H -0.350 -0.812 2.737
H -0.037 -0.531 -1.387
H 1.476 1.689 -1.201
H 0.765 1.781 0.388
H -0.517 3.079 -1.286
H -0.738 1.621 -2.270

Changing bonds at start, saddle and product (Å; atoms numbered as listed): C2–H11 1.08, 1.16, 2.10; C3–C4 1.51, 2.58, 2.52; C4–H11 2.19, 1.68, 1.09


CC/N=N/C(Cl)(C#N)OC → C/C=N/N=C(/C#N)OC.Cl (loss of hydrogen chloride)

Reactant (Å):
C -0.636 0.582 2.929
C -0.756 1.520 1.740
N 0.005 0.959 0.623
N -0.725 0.627 -0.314
C 0.069 0.007 -1.409
Cl 1.051 1.297 -2.205
C -0.893 -0.476 -2.426
N -1.622 -0.908 -3.212
O 0.829 -0.995 -0.895
C 1.530 -1.795 -1.850
H 0.407 0.429 3.197
H -1.078 -0.384 2.695
H -1.159 1.004 3.784
H -0.292 2.479 1.966
H -1.794 1.671 1.444
H 2.233 -1.181 -2.410
H 2.062 -2.538 -1.269
H 0.831 -2.281 -2.530

Transition state (Å), 210 kJ/mol above it:
C -0.565 0.886 3.069
C -0.881 0.872 1.599
N -0.756 -0.377 0.973
N -1.178 -0.282 -0.239
C -0.369 -0.718 -1.187
Cl 0.696 1.790 -0.996
C -0.876 -0.645 -2.536
N -1.250 -0.658 -3.630
O 0.787 -1.262 -0.958
C 1.765 -1.271 -2.022
H 0.342 0.321 3.270
H -1.382 0.454 3.646
H -0.416 1.911 3.404
H -0.075 1.396 0.927
H -1.775 1.420 1.292
H 2.055 -0.239 -2.205
H 2.591 -1.853 -1.634
H 1.350 -1.732 -2.914

Product (Å), at -47 kJ/mol:
C -0.730 0.999 3.068
C -1.288 0.619 1.746
N -0.521 0.384 0.749
N -1.253 0.058 -0.401
C -0.518 -0.432 -1.328
Cl 2.602 0.837 1.086
C -1.180 -0.764 -2.570
N -1.655 -1.048 -3.586
O 0.783 -0.677 -1.212
C 1.520 -1.026 -2.393
H 0.351 1.083 3.030
H -1.009 0.253 3.812
H -1.160 1.948 3.391
H 1.340 0.584 0.846
H -2.366 0.532 1.618
H 1.483 -0.215 -3.116
H 2.536 -1.177 -2.052
H 1.127 -1.941 -2.833

Changing bonds at start, saddle and product (Å; atoms numbered as listed): C2–H14 1.09, 1.17, 2.78; C5–Cl6 1.81, 2.73, 4.14; Cl6–H14 4.54, 2.11, 1.31